Easiest reactions found, calculated (gas phase, no zero-point energy; relative to separate molecules; products apart, ions in contact; closed-shell steps only; machine-learned potential)

# CB1SCC2NC=CN12
- C/[B-]1=N/C=C\[NH+]=C/CS1: activation energy 205 ± 3 kJ/mol   reaction energy +160 ± 3 kJ/mol
- CB1SCC2=[N+]1[CH-]CN2: activation energy 287 ± 3 kJ/mol   reaction energy +163 ± 3 kJ/mol
- CB1/N=C\C/N=C/CS1: activation energy 289 ± 3 kJ/mol   reaction energy +120 ± 3 kJ/mol
- CB1SCC2N=C[CH-][NH+]12: activation energy 301 ± 3 kJ/mol   reaction energy +175 ± 3 kJ/mol
- CBN1C=CNC1C=S: activation energy 352 ± 3 kJ/mol   reaction energy +171 ± 3 kJ/mol
- CB1/N=C\C=N/CCS1: activation energy 411 ± 3 kJ/mol   reaction energy +98 ± 3 kJ/mol

# FC1(Cl)C=CC1.O=C(F)PCF
- O[C@](F)(PCF)[C@H]1C=C[C@]1(F)Cl: activation energy 183 ± 4 kJ/mol   reaction energy -18 ± 4 kJ/mol
- O[C@](F)(PCF)[C@H]1C=C[C@@]1(F)Cl: activation energy 187 ± 4 kJ/mol   reaction energy -9 ± 4 kJ/mol
- O=C(F)P(CF)[C@@H]1C[C@](F)(Cl)C1: activation energy 189 ± 4 kJ/mol   reaction energy -143 ± 4 kJ/mol
- O[C@](F)(PCF)[C@@H]1C=C[C@@]1(F)Cl: activation energy 192 ± 4 kJ/mol   reaction energy -24 ± 4 kJ/mol

# Br[C@H]1S[C@@H]2C[C@H]12
- S=CC/C=C/Br: activation energy 182 ± 9 kJ/mol   reaction energy -29 ± 2 kJ/mol
- Br[S+]1[CH-]C2CC21: activation energy 184 ± 2 kJ/mol   reaction energy +129 ± 2 kJ/mol
- S=C[C@@H]1C[C@H]1Br: activation energy 268 ± 9 kJ/mol   reaction energy -18 ± 2 kJ/mol

# C=C(C)C#C/C=C\N
- C=C(C)C=C=CC=N: activation energy 183 ± 2 kJ/mol   reaction energy +7 ± 2 kJ/mol

# CN/C(S)=C(\Cl)C(C)C(C)=O
- CNC(=S)[C@]1(Cl)[C@H](C)[C@]1(C)O: activation energy 92 ± 3 kJ/mol   reaction energy +12 ± 3 kJ/mol
- C/C=C(/Cl)C(=S)NC.CC=O: activation energy 222 ± 3 kJ/mol   reaction energy +57 ± 3 kJ/mol
- C.CNC(=S)/C(Cl)=C\C(C)=O: activation energy 272 ± 3 kJ/mol   reaction energy +24 ± 3 kJ/mol
- CN=C=C(Cl)C(C)C(C)=O.S: activation energy 274 ± 3 kJ/mol   reaction energy +127 ± 3 kJ/mol
- CN/C(S)=C(Cl)/C(C)=C(\C)O: activation energy 285 ± 3 kJ/mol   reaction energy +33 ± 3 kJ/mol

# CC(=N)C(C)(C)[SiH3]
- CC(C)=C(C)N[SiH3]: activation energy 112 ± 2 kJ/mol   reaction energy -43 ± 2 kJ/mol
- CC(=[NH2+])C(C)(C)[SiH2-]: activation energy 190 ± 2 kJ/mol   reaction energy +119 ± 2 kJ/mol
- CC1N[SiH2]C1(C)C: activation energy 274 ± 2 kJ/mol   reaction energy -47 ± 2 kJ/mol
- C=C(N)C(C)(C)[SiH3]: activation energy 276 ± 2 kJ/mol   reaction energy +19 ± 2 kJ/mol
- C.CC(C)([SiH3])C#N: activation energy 376 ± 9 kJ/mol   reaction energy +13 ± 2 kJ/mol

# C=C1CC1NO.N#CC(O)=S
- C[C@]1(SC(=O)C#N)C[C@@H]1NO: activation energy 94 ± 3 kJ/mol   reaction energy -171 ± 3 kJ/mol
- N#CC(=O)SC[C@H]1C[C@H]1NO: activation energy 97 ± 3 kJ/mol   reaction energy -167 ± 3 kJ/mol
- N=C(CC1=CC1NO)C(O)=S: activation energy 153 ± 3 kJ/mol   reaction energy -38 ± 3 kJ/mol

# CC1(Cl)CNC1=S
- CC1(Cl)CN=C1S: activation energy 205 ± 2 kJ/mol   reaction energy +51 ± 2 kJ/mol
- C=[NH+]/C([S-])=C(\C)Cl: activation energy 208 ± 2 kJ/mol   reaction energy +150 ± 2 kJ/mol
- C=C(C)Cl.N=C=S: activation energy 233 ± 2 kJ/mol   reaction energy +36 ± 2 kJ/mol
- C=C1CNC1=S.Cl: activation energy 265 ± 2 kJ/mol   reaction energy +88 ± 2 kJ/mol
- CC1(CCl)SC1=N: activation energy 277 ± 2 kJ/mol   reaction energy +30 ± 2 kJ/mol
- C=C(C)C(=N)SCl: activation energy 285 ± 9 kJ/mol   reaction energy +18 ± 2 kJ/mol
- CC1=CNC1=S.Cl: activation energy 291 ± 9 kJ/mol   reaction energy +138 ± 2 kJ/mol
- CC(Cl)(C=N)C=S: activation energy 408 ± 3 kJ/mol   reaction energy +40 ± 2 kJ/mol

# C=C1C(C)=C[SiH2]CC1C
- CC1=C(C)C(C)C[SiH]=C1: activation energy 252 ± 3 kJ/mol   reaction energy +95 ± 3 kJ/mol
- CC1=C2C[C@H]1[SiH2]C[C@H]2C: activation energy 260 ± 3 kJ/mol   reaction energy +169 ± 3 kJ/mol

# C=C(NCN)C(C)C(C)=N
- C=N.CC(=N)C(C)C(C)=N: activation energy 192 ± 3 kJ/mol   reaction energy +72 ± 3 kJ/mol
- C=C([N-]C[NH3+])C(C)C(C)=N: activation energy 219 ± 3 kJ/mol   reaction energy +195 ± 3 kJ/mol
- C=NC(=C)C(C)C(C)=N.N: activation energy 242 ± 3 kJ/mol   reaction energy +76 ± 3 kJ/mol
- C=C=NCN.CCC(C)=N: activation energy 461 ± 3 kJ/mol   reaction energy +128 ± 3 kJ/mol

# C[C@H]1C[C@@H]1/C=C1\C=CC=[S+]1
- C[C@@H]1C=CC2=[S+]C=C[C@H]2C1: activation energy 157 ± 3 kJ/mol   reaction energy -52 ± 3 kJ/mol
- C=C.C=C/C=C1\C=CC=[S+]1: activation energy 204 ± 9 kJ/mol   reaction energy +100 ± 3 kJ/mol

# C=C(N)/C(CC)=N\N
- CC/C(N=N)=C(/C)N: activation energy 118 ± 2 kJ/mol   reaction energy -4 ± 2 kJ/mol